Calculated reactions, lowest barriers found (gas phase, electronic energies; relative to separate molecules; products apart, ions in contact; closed-shell steps only)

reaction, barrier, reaction energy (kcal/mol)
C#[N+][O-].CC#C/C=C/N(C)C >> Cc1cnoc1/C=C/N(C)C  15.1 ± 0.8  -80.0 ± 0.8
C#[N+][O-].CC#C/C=C/N(C)C >> CO/N=C\C#C/C=C/N(C)C  120.8 ± 0.8  -24.9 ± 0.8
CN(C)/C=C/OC(F)(F)F.FB(F)F >> CN(C)/C=C/F.FB(F)OC(F)(F)F  55.5 ± 1.0  +18.8 ± 1.0
CN(C)/C=C/OC(F)(F)F.FB(F)F >> CN(C)/C=C/OB(F)F.FC(F)(F)F  71.9 ± 1.0  +7.0 ± 1.0
COC[O+](C)CC(C)=N >> C=O.CC(=N)C[O+](C)C  66.6 ± 0.7  +11.7 ± 0.6
CN(C)/C=C/CN.NO >> CN(C)C(CCN)NO  48.5 ± 0.7  -18.4 ± 0.6
CN(C)/C=C/CN.NO >> CN(C)CC(CN)ON  52.7 ± 0.6  -13.8 ± 0.6
C=CCC(CC)N(Br)OC >> Br.C=CC/C(CC)=N\OC  30.8 ± 2.1  -12.4 ± 0.8
C=CCC(CC)N(Br)OC >> C=CCC(Br)(CC)NOC  56.6 ± 0.8  -18.3 ± 0.7
CN(C)/C=C/Br.NO >> CN(C)C(CBr)NO  49.2 ± 0.6  -19.4 ± 0.6
CN(C)/C=C/Br.NO >> C[NH+](C)[CH-]C(Br)NO  53.7 ± 0.6  +28.0 ± 0.6
CN(C)/C=C/Br.NO >> CN(C)CC(Br)ON  56.9 ± 0.6  -15.5 ± 0.6
C1=CCC=C1.O=C=CC1CCC1 >> O=C1[C@H]2CC=C[C@H]2[C@H]1C1CCC1  13.2 ± 0.6  -25.2 ± 0.5
C1=CCC=C1.O=C=CC1CCC1 >> O=C1[C@@H](C2CCC2)[C@@H]2C=CC[C@H]12  17.5 ± 0.6  -25.0 ± 0.5
C1=CCC=C1.O=C=CC1CCC1 >> O=CC(C1C=CC=C1)C1CCC1  46.0 ± 0.5  -22.4 ± 0.5
ClC12CCCC1=N2 >> ClC1=N[C]CCC1  26.6 ± 0.5  +9.4 ± 0.5
ClC12CCCC1=N2 >> [C-]#[N+]C1(Cl)CCC1  48.2 ± 0.5  -16.4 ± 0.5
ClC12CCCC1=N2 >> Cl[C@H]1CC[C@H]2N=C12  63.0 ± 2.1  +2.3 ± 0.5
ClC12CCCC1=N2 >> ClC1=NC=CCC1  64.5 ± 0.5  -44.9 ± 0.5